Computed reactions, easiest found (electronic energies, gas phase; reactants and products apart)

From CC1=C2OCC(O2)C1=S
1. CC1=C2SC2COC1=O; barrier 14.3 ± 2.1 kcal/mol, ΔE -57.8 ± 2.1 kcal/mol

* * *

From BO.C=CCC#N
1. N#CCCCBO; barrier 14.4 ± 0.5 kcal/mol, ΔE -34.6 ± 0.5 kcal/mol
2. CC(BO)CC#N; barrier 15.9 ± 0.5 kcal/mol, ΔE -34.5 ± 0.5 kcal/mol
3. C=CC.[C-]#[N+]BO; barrier 28.1 ± 0.5 kcal/mol, ΔE -12.2 ± 0.5 kcal/mol
4. B/N=C(\O)CC=C; barrier 29.7 ± 0.5 kcal/mol, ΔE -0.5 ± 0.5 kcal/mol
5. BOC(C)CC#N; barrier 53.1 ± 0.5 kcal/mol, ΔE -17.8 ± 0.5 kcal/mol